Calculated relative energies of isomers, kJ/mol (gas phase, no zero-point energy; best shapes found)

CS(=O)(=O)[C@H]1CC[C@@H](c2ccco2)CC1  0
C=C=CC(=O)[C@H]1CC[C@@H](S(C)(=O)=O)CC1  110 ± 4
C=S(=O)(O)C1CCC(c2ccco2)CC1  188 ± 4

C[C@@H]1C=CC[C@@H]1O  0
C/C=C/CCC=O  27 ± 1
C/C=C\C(C)C=O  28 ± 1
C=CCC(C)C=O  33 ± 1
CC/C=C\CC=O  36 ± 1
C[C@@H]1C[C@H]2C[C@@H]1O2  76 ± 1
C[C@H]1[C@@H]2CC[C@H]1O2  77 ± 1